Computed barriers and reaction energies (gas phase, no zero-point energy; machine-learned potential)

C[C:2]1(C#[CH:1])CCC[S:3]1>>C[C:2]1=C=[CH:1][S:3]CCC1
broken C2–S3; formed C1–S3
barrier 52.2 ± 0.6 kcal/mol, ΔE 6.5 ± 0.6 kcal/mol

C[C:2]1(C#[CH:1])CC[CH2:3][S:4]1>>C[C:2](=C=[CH2:1])CC[CH:3]=[S:4]
broken C2–S4, C3–H5; formed C1–H5
barrier 52.3 ± 0.6 kcal/mol, ΔE 14.2 ± 0.6 kcal/mol

C#C[C:1]1([CH3:2])CCC[S:3]1>>C#C[C:1](CCC[SH:3])=[CH2:2]
broken C1–S3, C2–H4; formed S3–H4
barrier 64.1 ± 2.1 kcal/mol, ΔE 16.7 ± 0.6 kcal/mol

C[C:3]1([C:2]#[CH:1])CCC[S:4]1>>C[C:3]12CCC[S:4][C:2]1=[CH:1]2
broken C3–S4; formed C1–C3, C2–S4
barrier 70.2 ± 2.1 kcal/mol, ΔE 21.1 ± 0.6 kcal/mol

C#CC1(C)C[CH2:1][CH2:2][S:3]1>>C#CC(C)(C[CH:1]=[CH2:2])[SH:3]
broken C1–H4, C2–S3; formed S3–H4
barrier 77.7 ± 2.1 kcal/mol, ΔE 19.2 ± 0.6 kcal/mol